Addition: 15 computed examples (electronic energies, gas phase; relative to separate molecules; closed-shell steps only; from a machine-learned potential)

barrier, reaction energy in kcal/mol
- C=C=NC1CC1.CNCOC=O → C=C(N=C1CC1)OCOCNC: 59.8 ± 0.8, 12.5 ± 0.9
- C/C=C/C(=O)O.C=C1C(=C)P1S → C=C[C@H](C[C@@H]1C(=C)P1S)C(=O)O: 31.4 ± 0.9, -26.8 ± 0.8
- C/C=C(\O)NO.CN[SiH2]C#N → CN[SiH2]C(=N)C(C)/C(O)=N/O: 19.4 ± 0.8, -16.4 ± 0.8
- C=C(F)C1CC1.CC(=O)ONS → CC(=O)ON(S)C(C)(F)C1CC1: 47.7 ± 0.8, -22.0 ± 0.8
- C1=NOC1.Cc1ccc(F)o1 → CC1=CCC(F)(N2C=CO2)O1: 40.8 ± 0.8, -8.9 ± 0.8
- Cc1occc1Cl.N/N=C\Cl → C[C@H]1O[C@H](/C(Cl)=N/N)C=C1Cl: 49.1 ± 0.8, -8.8 ± 0.8
- CC#CCNP.CC(C)N=C=N → C=C=C(CNP)/C(N)=N\C(C)C: 58.6 ± 0.8, -22.0 ± 0.8
- Cl[SiH2]Cc1ccccc1.[CH2-][S+](C)C → C[S+](C)CC1C=C[CH-]C(C[SiH2]Cl)=C1: 30.6 ± 0.9, 21.9 ± 0.9
- C=C(Cl)CN.CC1NN=C1F → C[C@H]1N=N[C@]1(F)[C@](C)(Cl)CN: 33.1 ± 0.8, -27.3 ± 0.8
- O=C1NCCS1.S/C=C/CS → O[C@]1([C@@H](S)/C=C\S)NCCS1: 48.3 ± 0.8, 3.9 ± 0.8
- C#CSC(C)O.CC(C)(P)CN → C=C(C[C@](C)(P)CN)S[C@H](C)O: 80.8 ± 2.2, -33.2 ± 0.8
- C/C=C/SCO.C[Si]1(S)CCC1 → CC(CSCO)S[Si]1(C)CCC1: 48.2 ± 0.9, -19.3 ± 0.8
- C=C(O)P(C)Cl.Cn1[pH]ccc1=S → CN1PC(CC(=O)P(C)Cl)CC1=S: 26.5 ± 0.9, -27.9 ± 0.9
- C[SiH2]C#N.NC/C(N)=C\O → C[SiH2]C(=N)C(N)(C=O)CN: 23.3 ± 0.7, -3.7 ± 0.7
- CNCN=O.CP(Cl)NS → CNCN(O)SNP(C)Cl: 36.0 ± 0.7, -24.6 ± 0.7